Calculated reactions (electronic energies, gas phase; from a machine-learned potential, ±0.6 kcal/mol)

{
 "reactant": "BOCC1=CCC1C",
 "reactions_kcal_mol": [
  {
   "product": "BOC/C(C=C)=C\\C",
   "barrier": 34,
   "type": "ring opening"
  },
  {
   "product": "B=O.C=C1CCC1C",
   "barrier": 40
  },
  {
   "product": "BO/C=C\\[C@H]1C[C@H]1C",
   "barrier": 104
  }
 ]
}